Calculated reactions, lowest barriers found (gas phase, electronic energies; reactants and products apart; closed-shell steps only)

Reactions of CC(=O)Nc1ccc(Oc2ccccc2)cc1
  CC(=O)/N=C1\C=CC(Oc2ccccc2)=CC1   ΔE +32.4 ± 1.2 kcal/mol, activation energy 82.9 ± 1.2 kcal/mol  (hydrogen shift)
  C.O=C=Nc1ccc(Oc2ccccc2)cc1   ΔE +14.4 ± 1.2 kcal/mol, activation energy 83.8 ± 1.2 kcal/mol  (loss of methane)

---

Reactions of CC(=O)N/C=N\C(=O)CC(N)=O
  C=C(N)OC(N=C=O)NC(C)=O   ΔE +20.6 ± 0.8 kcal/mol, activation energy 38.6 ± 0.9 kcal/mol  ([3,3] sigmatropic shift)

---

Reactions of C1=C2OC(N1)SS2
  S=C1C=[NH+]C([S-])O1   ΔE -13.1 ± 0.5 kcal/mol, activation energy 7.9 ± 0.6 kcal/mol  (ring opening)

---

Reactions of CC(=C=S)CN.CCCOC=O
  CCCOC(O)C(=S)/C(C)=C\N   ΔE -19.9 ± 0.8 kcal/mol, activation energy 45.3 ± 0.9 kcal/mol  (addition)
  C=C(CN)C(=S)C(O)OCCC   ΔE -2.9 ± 0.8 kcal/mol, activation energy 48.0 ± 0.8 kcal/mol  (addition)

---

Reactions of C=COC.NC(=O)c1ccccc1
  CO[C@H]1C[C@@H]2C=C[C@@]1(C(N)=O)C=C2   ΔE +6.5 ± 0.9 kcal/mol, activation energy 36.7 ± 0.9 kcal/mol  ([4+2] cycloaddition)
  CO[C@H]1C[C@@]2(C(N)=O)C=C[C@@H]1C=C2   ΔE +6.0 ± 0.9 kcal/mol, activation energy 39.6 ± 0.9 kcal/mol  ([4+2] cycloaddition)

---

Reactions of C/N=C/CC(C)ON
  CN[C@H]1C[C@H](C)ON1   ΔE -7.3 ± 0.6 kcal/mol, activation energy 52.6 ± 0.6 kcal/mol
  C/N=C/CCC=O.N   ΔE -28.9 ± 0.6 kcal/mol, activation energy 74.2 ± 2.1 kcal/mol  (loss of ammonia)
  C/N=C/CC(C)[NH2+][O-]   ΔE +11.1 ± 0.6 kcal/mol, activation energy 80.5 ± 0.6 kcal/mol  ([1,2] shift of a group)

---

Reactions of CS(=O)(=O)c1ccccc1.NO
  CS(=O)(O)(NO)c1ccccc1   ΔE +45.1 ± 0.9 kcal/mol, activation energy 51.3 ± 0.9 kcal/mol  (addition)
  CS(=O)(O)=C1C=CC=CC1ON   ΔE +53.0 ± 0.8 kcal/mol, activation energy 53.6 ± 0.9 kcal/mol  (addition)
  CS(=O)(=O)[C@H]1C=CC=C[C@@H]1NO   ΔE +13.1 ± 0.9 kcal/mol, activation energy 59.6 ± 0.8 kcal/mol  (addition)

---

Reactions of C#N.[SiH3]c1ccccc1
  [SiH3]C1=C[C@H]2C=C[C@@H]1C=N2   ΔE +20.6 ± 0.7 kcal/mol, activation energy 43.8 ± 0.7 kcal/mol  ([4+2] cycloaddition)
  [SiH3]C1=C[C@H]2C=C[C@@H]1N=C2   ΔE +20.7 ± 0.7 kcal/mol, activation energy 44.0 ± 0.7 kcal/mol  ([4+2] cycloaddition)
  [SiH3][C@@]12C=C[C@@H](C=C1)C=N2   ΔE +26.8 ± 0.7 kcal/mol, activation energy 45.5 ± 0.7 kcal/mol  ([4+2] cycloaddition)
  [SiH3][C@@]12C=C[C@@H](C=C1)N=C2   ΔE +26.3 ± 0.7 kcal/mol, activation energy 46.9 ± 0.7 kcal/mol  ([4+2] cycloaddition)
  N#CC1C=CCC=C1[SiH3]   ΔE +7.0 ± 0.7 kcal/mol, activation energy 53.9 ± 0.7 kcal/mol  (addition)
  N#CC1C=CCC([SiH3])=C1   ΔE +6.9 ± 0.7 kcal/mol, activation energy 54.0 ± 0.7 kcal/mol  (addition)
  N#CC1([SiH3])C=CCC=C1   ΔE +6.5 ± 0.7 kcal/mol, activation energy 56.0 ± 0.7 kcal/mol  (addition)
  N#C[C@@H]1C=C[C@@H]([SiH3])C=C1   ΔE +7.2 ± 0.7 kcal/mol, activation energy 56.1 ± 0.7 kcal/mol  (addition)
  N=CC1C=CC=CC1=[SiH2]   ΔE +38.5 ± 0.7 kcal/mol, activation energy 57.9 ± 0.7 kcal/mol  (addition)